Computed reactions, easiest found (electronic energies, gas phase; reactants and products apart; closed-shell steps only; from a machine-learned potential)

C=C(CC)C(C)(N)S

| product | barrier (eV) | reaction energy (eV) |
|---|---|---|
| C=C(CC)C(C)([NH3+])[S-] | 1.35 ± 0.02 | 0.89 ± 0.02 |
| C=C(CC)C(C)=N.S | 1.58 ± 0.02 | 0.46 ± 0.02 |
| CC[C@]1(C)S[C@@]1(C)N | 2.18 ± 0.02 | -0.37 ± 0.02 |
| CC[C@]1(C)S[C@]1(C)N | 2.31 ± 0.02 | -0.37 ± 0.02 |
| C=C(S)C(=C)CC.N | 3.17 ± 0.02 | 0.63 ± 0.02 |

C[C@]1(F)[C@H](N)O[C@H]1F

| product | barrier (eV) | reaction energy (eV) |
|---|---|---|
| C/C(F)=C\N.O=CF | 1.54 ± 0.02 | 0.30 ± 0.02 |
| C[C@@H](F)[C@H](F)OC=N | 4.15 ± 0.02 | -0.13 ± 0.02 |

CC[C@](C)(O)[C@](C)(CO)NC

| product | barrier (eV) | reaction energy (eV) |
|---|---|---|
| C.CCC(=O)C(C)(CO)NC | 3.95 ± 0.03 | 0.23 ± 0.03 |
| C=O.CC[C@](C)(O)[C@@H](C)NC | 4.07 ± 0.03 | 0.94 ± 0.03 |
| C.CCC(C)(O)/C(CO)=N/C | 4.68 ± 0.03 | 0.55 ± 0.03 |
| C=C.CN[C@@](C)(CO)[C@@H](C)O | 5.12 ± 0.04 | 1.19 ± 0.03 |

CCSCC(CC)OC

| product | barrier (eV) | reaction energy (eV) |
|---|---|---|
| C=C.CCC(CS)OC | 3.40 ± 0.09 | 1.06 ± 0.03 |
| CC.CCS/C=C/OC | 4.78 ± 0.03 | 0.93 ± 0.03 |

N[C@H](CS)[C@H](S)CO

| product | barrier (eV) | reaction energy (eV) |
|---|---|---|
| N.OC/C(S)=C\CS | 2.84 ± 0.03 | 0.73 ± 0.02 |
| N.OCC(S)/C=C/S | 2.89 ± 0.02 | 0.75 ± 0.02 |
| C=C(S)C(N)CS.O | 3.00 ± 0.02 | 0.50 ± 0.02 |
| NCCS.OCC=S | 3.03 ± 0.02 | 1.07 ± 0.02 |
| NC(/C=C/O)CS.S | 3.44 ± 0.02 | 0.85 ± 0.02 |
| CO.NC(C=S)CS | 3.49 ± 0.02 | 1.23 ± 0.02 |
| C=S.NCC(S)CO | 3.52 ± 0.03 | 1.31 ± 0.02 |

C[C@]1(O)CC(=O)[C@@]1(Cl)CO

| product | barrier (eV) | reaction energy (eV) |
|---|---|---|
| C=C(O)C(Cl)(CO)C(C)=O | 1.68 ± 0.03 | -0.05 ± 0.03 |
| C=C(Cl)C(C)(O)CC(=O)O | 2.47 ± 0.03 | -1.04 ± 0.03 |
| C=O.CC1=C(Cl)C(=O)C1.O | 2.56 ± 0.03 | 1.50 ± 0.03 |
| CC(=O)C(Cl)(CO)C(C)=O | 2.83 ± 0.09 | -0.63 ± 0.03 |
| CC(=O)CC(=O)C(Cl)CO | 3.33 ± 0.03 | -0.56 ± 0.03 |
| C[C@]1(O)C=C(O)[C@@]1(Cl)CO | 3.58 ± 0.03 | 0.48 ± 0.03 |

C=NC(C)C.O=C1C=C1

| product | barrier (eV) | reaction energy (eV) |
|---|---|---|
| CC(C)=NCC1CC1=O | 1.05 ± 0.03 | -1.43 ± 0.03 |
| CC(C)N1CC1C=C=O | 1.68 ± 0.09 | -1.53 ± 0.03 |
| C=CC(=O)C(C)(C)N=C | 1.93 ± 0.03 | -2.18 ± 0.03 |
| CC(C)/N=C\C1C=C1O | 2.79 ± 0.03 | -0.42 ± 0.03 |

C[C@]1(CO)[C@@H](F)[C@]1(N)F

| product | barrier (eV) | reaction energy (eV) |
|---|---|---|
| C[C@@]1(CO)C(=N)[C@@H]1F.F | 2.44 ± 0.03 | 1.11 ± 0.03 |